Calculated reactions, lowest barriers found (gas phase, electronic energies; relative to the pair in contact; products in contact)

reaction, barrier, reaction energy (kcal/mol)
N#C/C=C/N.O=[N+]=O -> [NH2+]=CC=C=N[N+](=O)[O-] | 2.3 ± 0.6 | -0.8 ± 0.6
N#C/C=C/N.O=[N+]=O -> N#CC(C=[NH2+])[N+](=O)[O-] | 13.3 ± 2.1 | -14.4 ± 0.6
N#C/C=C/N.O=[N+]=O -> N#CC(C=[NH2+])ON=O | 26.2 ± 2.1 | -27.9 ± 0.6
N#C/C=C/N.O=[N+]=O -> NC=C=C=N[N+](=O)O | 47.6 ± 0.6 | 11.0 ± 0.6
N#C/C=C/N.O=[N+]=O -> N#C/C=C/N[N+](=O)O | 51.6 ± 0.6 | 6.2 ± 0.6
N#C/C=C/Oc1ccccc1.[Cl-] -> N#C/C=C/Cl.[O-]c1ccccc1 | 33.0 ± 0.8 | 24.1 ± 0.8
N#C/C=C/Oc1ccccc1.[Cl-] -> Clc1ccccc1.N#C/C=C/[O-] | 39.7 ± 0.8 | 9.0 ± 0.8
N#C/C=C/Oc1ccccc1.[Cl-] -> Cl/C=C/Oc1ccccc1.[C-]#N | 69.0 ± 0.8 | 46.6 ± 0.8
N#C/C=C\CCl.O=[N+]=O -> N#[O+].[O-][N+]#C/C=C\CCl | 36.6 ± 0.6 | 8.8 ± 0.6
N#C/C=C\CCl.O=[N+]=O -> N#C[C@H]1C[C@H](Cl)[N+](=O)O1 | 56.3 ± 2.1 | -16.5 ± 0.6
N#C/C=C\CCl.O=[N+]=O -> O=[N+](O)N=C=C=CCCl | 60.0 ± 0.7 | 31.6 ± 0.6